Computed reactions and their energies (electronic energies, gas phase; products apart; closed-shell steps only; machine-learned potential)

N/C=C\C(=O)CCF
* N=C/C=C(\O)CCF, ΔE = 27 ± 2 kJ/mol  ([1,5] hydrogen shift)
* C=CC(=O)/C=C\N.F, ΔE = 50 ± 2 kJ/mol  (loss of hydrogen fluoride)
* N/C=C\C(O)=C\CF, ΔE = 65 ± 2 kJ/mol  ([1,3] hydrogen shift)
* N=CCC(=O)CCF, ΔE = 46 ± 2 kJ/mol  ([1,3] hydrogen shift)
* NC=C=C(O)CCF, ΔE = 150 ± 2 kJ/mol  ([1,3] hydrogen shift)
* CCF.N=CC=C=O, ΔE = 139 ± 2 kJ/mol
* C=CF.NCC=C=O, ΔE = 192 ± 2 kJ/mol

* * *

COCC(=O)/C=C\CC(=O)O
* COC/C(O)=C/C=C\C(=O)O, ΔE = 18 ± 2 kJ/mol  ([1,5] hydrogen shift)
* C=CCC(=O)COC.O=C=O, ΔE = -14 ± 2 kJ/mol  (loss of carbon dioxide)
* COCC1=C[C@H]2C[C@@](O)(O1)O2, ΔE = 125 ± 2 kJ/mol
* C=C/C=C(/COC)OC(=O)O, ΔE = 35 ± 2 kJ/mol  ([1,5] shift of a group)
* COCC1=CC=CC(O)(O)O1, ΔE = 45 ± 2 kJ/mol
* COCC(=O)[C@H]1C[C@@H]1C(=O)O, ΔE = 6 ± 2 kJ/mol
* COCC(O)=C=CCC(=O)O, ΔE = 107 ± 2 kJ/mol  ([1,3] hydrogen shift)
* COC.O=C=C/C=C\C(=O)O, ΔE = 89 ± 2 kJ/mol

* * *

O=C(/C=C\Cc1ccccc1)COC(F)(F)F
* FC(F)(F)O/C=C1/C=CC[C@H]2C=CC=C[C@@H]2O1, ΔE = 148 ± 5 kJ/mol

* * *

CC(=O)NCC(O)(C#N)c1ccccc1
* C[C@]1(O)NC[C@@](C#N)(c2ccccc2)O1, ΔE = 50 ± 4 kJ/mol
* CC(=O)N1CC(O)(c2ccccc2)C1=N, ΔE = 72 ± 4 kJ/mol

* * *

CN(C)C(O)(C#N)CC1CCC1
* CNC.N#CC(=O)CC1CCC1, ΔE = 62 ± 4 kJ/mol  (loss of dimethylamine)

* * *

CC(=N)C1OCC(=N)O1
* CC1=COCC(=O)NN1, ΔE = 80 ± 3 kJ/mol  ([3,3] sigmatropic shift)
* CC(=N)C(O)OCC#N, ΔE = 20 ± 3 kJ/mol
* CC1=N[C@]2(N)CO[C@H]1O2, ΔE = -3 ± 3 kJ/mol
* C=C(N)C1OCC(=N)O1, ΔE = 15 ± 3 kJ/mol  ([1,3] hydrogen shift)
* CC(=N)C1OC=C(N)O1, ΔE = 61 ± 3 kJ/mol  ([1,3] hydrogen shift)
* CC(=N)C(=O)OCC=N, ΔE = -15 ± 3 kJ/mol

* * *

N#CC(O)(F)CBr
* F.N#CC(=O)CBr, ΔE = 38 ± 2 kJ/mol  (loss of hydrogen fluoride)
* F.N#C/C(O)=C/Br, ΔE = 51 ± 2 kJ/mol  (loss of hydrogen fluoride)
* N#CC(O)(Br)CF, ΔE = 29 ± 2 kJ/mol
* O=C(F)CBr.[C-]#[NH+], ΔE = 80 ± 2 kJ/mol
* Br.N#CCC(=O)F, ΔE = -22 ± 2 kJ/mol  (loss of hydrogen bromide)
* N#C/C(F)=C/Br.O, ΔE = 87 ± 2 kJ/mol  (loss of water)
* CBr.N#CC(=O)F, ΔE = 43 ± 2 kJ/mol  (loss of bromomethane)

* * *

CCCC(=O)/C=C\C1CO1
* CCC/C(O)=C/C=C1\CO1, ΔE = 63 ± 2 kJ/mol  ([1,5] hydrogen shift)
* CCCC1=CC=COCO1, ΔE = -60 ± 2 kJ/mol  ([1,5] shift of a group)
* C=C.C=C(O)/C=C\C1CO1, ΔE = 148 ± 2 kJ/mol  (loss of ethylene)
* CCCC(=O)C=C=CCO, ΔE = -2 ± 2 kJ/mol
* CCCC1=CCC2(CO2)O1, ΔE = -21 ± 2 kJ/mol
* CCCC(O)=C=CC1CO1, ΔE = 104 ± 2 kJ/mol  ([1,3] hydrogen shift)